Loss of ketene, calculated barrier and reaction energy (gas phase, no zero-point energy; products apart; closed-shell steps only; ±2 kJ/mol)

barrier, reaction energy in kJ/mol
CC(=O)/C(Cl)=C(\F)NN | C=C=O.NN/C(F)=C\Cl | 344 | +129
CON(Cl)C(C)=O | C=C=O.CONCl | 296 | +127
C=C(O)C(C)C(=O)Cl | C=C=O.CCC(=O)Cl | 379 | +62
O=C(F)CSS | C=C=O.FSS | 350 | +195
CC(=O)[C@@H]1C[C@H]1/C=C\C(F)(F)F | C=C=O.FC(F)(F)/C=C\C1CC1 | 376 | +130
CC(=O)C[Si](C)(C)Cl | C=C=O.C[Si](C)(C)Cl | 322 | +120